Calculated relative energies of isomers, kcal/mol (gas phase, no zero-point energy; best shapes found; machine-learned potential)

C=COC(/C=N/C)=C/C  0
CNC=C=CCCC=O  4 ± 1
C=CO/C(C=C)=C/NC  5 ± 1
C=COC1=CCC1NC  14 ± 1
C=C[C-](/C=N/C)/[O+]=C\C  34 ± 2

SC1CCP(Cl)SC1  0
ClSC1CCPSC1  24 ± 1
Cl[SH+][C-]1CCPSC1  54 ± 1
P=CCC(CS)SCl  60 ± 1